Loss of water, calculated (electronic energies, gas phase; products apart; closed-shell steps only)

reaction energy, barrier in kJ/mol
CC/C(NO)=C(/N)CO>>CCC(=N)C(=N)CO.O  -138 ± 3  74 ± 3
C/C(=C(\O)S)C(C)(C)S>>CC(=C=S)C(C)(C)S.O  40 ± 3  172 ± 3
CNOC(=C=N)P(N)O>>CNO/C(C#N)=P\N.O  35 ± 3  175 ± 3
COC(C)(F)P(C)C(O)O>>COC(C)(F)P(C)C=O.O  44 ± 3  181 ± 3
BCC1OP(CC)C1(O)O>>BCC1OP(CC)C1=O.O  24 ± 3  197 ± 3
NC(O)C(=S)CF>>N=CC(=S)CF.O  46 ± 2  232 ± 2
C=C1C[C@](N)(O)[C@@H]1O>>C=C1CC(=N)C1O.O  72 ± 2  245 ± 2
CCC(O)(O)C(C)=O>>C/C=C(\O)C(C)=O.O  51 ± 1  265 ± 1
CC(C)[C@H]1CCN=N[C@@H]1CO>>C=C1N=NCCC1C(C)C.O  41 ± 3  275 ± 3
CN(O)C(=O)N(N)C(F)=S>>C=NC(=O)N(N)C(F)=S.O  -62 ± 3  292 ± 3
CCC(O)C(Cl)=C(C)C>>C=C(C)/C(Cl)=C\CC.O  60 ± 3  294 ± 3
CC(O)C(C)(C)N=O>>C=CC(C)(C)N=O.O  67 ± 2  296 ± 2
C/C(Cl)=C(/O)CCO>>C=C/C(O)=C(\C)Cl.O  44 ± 2  298 ± 2
CC1=CN(O)CCC1C>>CC1=C=NCCC1C.O  61 ± 3  320 ± 3
CN(CN)CCO>>CN1CCNC1.O  8 ± 2  354 ± 2